Easiest computed reactions found for CSC1CS1, by partner (gas phase, no zero-point energy; reactants and products apart; closed-shell steps only; machine-learned potential)

- diazomethane → N#N.[CH2-][S+](C)C1CS1 (barrier 26.6 ± 0.6 kcal/mol, reaction energy -18.6 ± 0.6 kcal/mol)
- hydrogen sulfide → CSC(S)CS (barrier 36.3 ± 0.4 kcal/mol, reaction energy -17.9 ± 0.4 kcal/mol)
- methylamine → CNC(CS)SC (barrier 38.8 ± 0.5 kcal/mol, reaction energy -16.4 ± 0.5 kcal/mol)
- hydroxylamine → CSC(S)C[NH2+][O-] (barrier 41.4 ± 0.5 kcal/mol, reaction energy -0.9 ± 0.5 kcal/mol)
- hydrogen bromide → CSC(S)CBr (barrier 43.2 ± 0.4 kcal/mol, reaction energy -16.7 ± 0.5 kcal/mol)
- hydrazine → CSC(S)CNN (barrier 43.8 ± 0.6 kcal/mol, reaction energy -16.3 ± 0.5 kcal/mol)
- boron trifluoride → C/[S+]=C/CS[B-](F)(F)F (barrier 44.1 ± 2.1 kcal/mol, reaction energy 22.4 ± 0.7 kcal/mol)
- hydrogen chloride → CSC(S)CCl (barrier 48.8 ± 0.4 kcal/mol, reaction energy -14.1 ± 0.4 kcal/mol)
- 1-methoxybutadiene → COC/C=C\CC1(SC)CS1 (barrier 52.1 ± 2.2 kcal/mol, reaction energy -16.7 ± 0.8 kcal/mol)
- 1,3-butadiene → C=CCCC1(SC)CS1 (barrier 79.3 ± 0.7 kcal/mol, reaction energy -22.2 ± 0.6 kcal/mol)